Computed reactions and their energies (gas phase, electronic energies; products apart; ±0.03 eV)

reaction, reaction energy (eV)
C/N=C1/[C@@H](N)CO[C@@]1(N)O >> C/N=C(\C(N)=O)C(N)CO  -0.36
C/N=C1/[C@@H](N)CO[C@@]1(N)O >> C/N=C1\C(=O)OCC1N.N  0.01
C/N=C1/[C@@H](N)CO[C@@]1(N)O >> C/N=C1\C(=N)OCC1N.O  0.38
C/N=C1/[C@@H](N)CO[C@@]1(N)O >> C/N=C(\C(=N)O)C(N)CO  0.14
C/N=C1/[C@@H](N)CO[C@@]1(N)O >> C=NC1=C(O)OCC1N.N  0.73
C/N=C1/[C@@H](N)CO[C@@]1(N)O >> CN[C@@]12O[C@]1(N)OC[C@@H]2N  0.56
C/N=C1/[C@@H](N)CO[C@@]1(N)O >> CNC1=C(N)COC1(N)O  -0.09